Computed reactant, transition state and product (electronic energies, gas phase; ±1.8 kJ/mol)

C#CC[SiH2]C → C=C=C[SiH2]C ([1,3] shift of a group)

Start (Å)
Si -0.6 -0.4 0.5
C -1.1 0.7 1.9
C 0.7 0.4 -0.6
C 1.1 -0.5 -1.7
C 1.4 -1.2 -2.6
H 0.0 -1.6 1.1
H -1.8 -0.8 -0.3
H -1.8 0.3 2.5
H -0.3 1.0 2.5
H -1.6 1.6 1.5
H 1.5 0.7 0.0
H 0.3 1.3 -1.0
H 1.7 -1.9 -3.3

Saddle point (Å), 203 kJ/mol above the start
Si -0.3 -0.7 0.2
C -1.3 0.6 1.2
C 1.3 0.7 -0.2
C 1.1 -0.1 -1.2
C 0.6 -1.1 -1.8
H 0.5 -1.6 1.0
H -1.5 -1.5 -0.3
H -2.1 0.1 1.7
H -0.6 1.1 1.9
H -1.7 1.3 0.5
H 2.2 0.6 0.4
H 1.0 1.7 -0.2
H 0.4 -1.7 -2.7

Product (Å), -14 kJ/mol from the start
Si -0.9 -1.3 0.1
C -1.2 0.1 1.3
C 1.7 1.5 -0.8
C 1.1 0.3 -0.9
C 0.5 -0.8 -1.0
H -0.5 -2.5 0.9
H -2.1 -1.6 -0.7
H -2.0 -0.1 2.0
H -0.4 0.4 1.9
H -1.5 1.0 0.7
H 2.6 1.6 -0.1
H 1.4 2.4 -1.3
H 0.9 -1.5 -1.8

Changing bonds at start, saddle and product (Å; atoms numbered as listed): Si1–C3 1.88, 2.21, 3.89; Si1–C5 3.76, 2.24, 1.86


C=C1CC(=O)C[SiH2]1 → C=C1C=C(O)C[SiH2]1 ([1,3] hydrogen shift)

Start (Å)
C 1.3 -1.5 -1.3
C 0.6 -0.6 -0.4
C 0.9 0.9 -0.3
C -0.1 1.5 0.6
O 0.1 2.5 1.3
C -1.4 0.8 0.7
Si -0.9 -1.0 0.6
H 1.0 -2.5 -1.3
H 2.1 -1.1 -1.9
H 1.9 1.0 0.1
H 0.8 1.4 -1.3
H -2.0 1.1 1.5
H -2.0 1.0 -0.2
H -1.9 -1.9 -0.0
H -0.5 -1.6 2.0

Saddle point (Å), 269 kJ/mol above the start
C 1.3 -1.5 -1.3
C 0.6 -0.7 -0.5
C 0.8 0.8 -0.4
C -0.1 1.4 0.5
O 0.4 2.4 1.1
C -1.4 0.8 0.7
Si -0.9 -1.1 0.6
H 1.0 -2.6 -1.4
H 2.1 -1.2 -1.9
H 1.4 1.8 0.6
H 1.2 1.4 -1.2
H -1.9 1.1 1.7
H -2.1 0.9 -0.1
H -1.9 -1.9 -0.0
H -0.5 -1.6 1.9

Product (Å), 12 kJ/mol from the start
C 1.3 -1.7 -1.2
C 0.6 -0.8 -0.5
C 0.8 0.6 -0.4
C -0.0 1.3 0.3
O 0.0 2.7 0.5
C -1.2 0.7 1.0
Si -1.0 -1.1 0.4
H 1.1 -2.7 -1.3
H 2.2 -1.4 -1.7
H 0.8 3.0 0.1
H 1.7 1.1 -0.9
H -1.2 0.8 2.0
H -2.2 1.1 0.6
H -2.1 -1.6 -0.4
H -0.8 -2.0 1.6

Bond lengths, start to saddle to product (Å; atoms in order): C3–H10 1.09, 1.49, 2.46; O5–H10 2.57, 1.32, 0.96